[1,5] hydrogen shift: 5 computed examples (gas phase, no zero-point energy; closed-shell steps only; from a machine-learned potential)

(barrier; kJ/mol)
COC1=CC=C=N1 | COC1=NC=C=C1 | 290 ± 9
O=C=C=C=C(O)/C=C\C1OS1 | O=C=C=C/C(O)=C\C=C1\OS1 | 108 ± 3
OC1=COC(O)C=N1 | OC1=CN=C(O)CO1 | 179 ± 2
C/C=C1/ON=C(Br)C=C1C | C=CC1=C(C)CC(Br)=NO1 | 326 ± 3
COC1=CC=C=N1 | COC1=NC#CC1 | 267 ± 9